c1ccc(C2CS2)cc1 with 5 partners: lowest calculated barriers found (gas phase, no zero-point energy; relative to separate molecules; ±4 kJ/mol)

ozone: C1=C[C@H]2OOO[C@H]2C=C1[C@@H]1CS1, barrier 56 kJ/mol, ΔE -89 kJ/mol
phosphaethene: C1=C[C@H]2PC[C@@H]1C=C2[C@@H]1CS1, barrier 80 kJ/mol, ΔE -38 kJ/mol
formonitrile oxide: [O-]/N=C\[S+]1CC1c1ccccc1, barrier 87 kJ/mol, ΔE 51 kJ/mol
nitrone: CN1C[C@H]2C=C([C@@H]3CS3)C=C[C@H]2O1, barrier 108 kJ/mol, ΔE 14 kJ/mol
diazomethane: C1=C[C@H]2N=NC[C@H]2C=C1[C@H]1CS1, barrier 115 kJ/mol, ΔE -14 kJ/mol